Computed reactant, transition state and product (electronic energies, gas phase; machine-learned potential, ±0.6 kcal/mol)

C=NC1=NP(C=S)CC1 → C1N=C2CCP3C(S1)N23

Reactant (Å):
C -2.608 1.415 0.030
N -1.433 1.817 -0.239
C -0.439 0.836 -0.386
N -0.576 -0.163 -1.169
P 0.878 -1.099 -1.230
C 0.308 -2.532 -0.281
S 1.160 -3.331 0.843
C 1.791 -0.099 0.042
C 0.845 1.061 0.377
H -2.846 0.361 0.177
H -3.403 2.147 0.113
H -0.664 -2.908 -0.601
H 2.733 0.249 -0.370
H 2.008 -0.739 0.897
H 0.616 1.129 1.441
H 1.258 2.026 0.084

Transition state (Å), 29.0 kcal/mol above it:
C -2.198 0.112 0.820
N -1.261 1.035 0.744
C -0.371 0.874 -0.258
N -0.520 -0.012 -1.235
P 0.966 -0.875 -1.492
C -0.278 -1.805 -0.481
S -0.582 -1.771 1.149
C 1.885 0.110 -0.216
C 1.033 1.386 -0.064
H -2.520 -0.467 -0.039
H -2.829 0.121 1.700
H -0.941 -2.367 -1.131
H 2.900 0.315 -0.546
H 1.911 -0.451 0.720
H 1.147 1.864 0.905
H 1.289 2.101 -0.848

Product (Å), at 3.9 kcal/mol:
C -1.966 -0.239 1.034
N -1.082 0.886 0.872
C -0.348 0.819 -0.169
N -0.502 -0.154 -1.191
P 1.098 -0.911 -1.462
C -0.468 -1.537 -0.677
S -0.907 -1.752 1.027
C 1.875 0.177 -0.162
C 1.006 1.455 -0.241
H -2.705 -0.343 0.238
H -2.458 -0.199 2.001
H -0.984 -2.217 -1.346
H 2.918 0.350 -0.422
H 1.815 -0.268 0.832
H 1.168 2.141 0.586
H 1.170 1.963 -1.192

Bond lengths, start to saddle to product (Å; atoms in order): C1–S7 6.11, 2.50, 1.85; N4–C6 2.68, 1.96, 1.48